Isomers by computed energy, kJ/mol (gas phase, electronic energies; best shapes found; machine-learned potential, ±9 kJ/mol)

isomer,energy
OCC1=N\SCC#C/C=C\1,0
C=C=C1C=CC12COSN2,51
C=C=C=C/C=C(\CO)N=S,67
C=C=C1C=CC1(CO)N=S,106